[1,3] shift of a group, calculated (gas phase, electronic energies; closed-shell steps only)

(barrier, reaction energy; kcal/mol)
FC1=NC1Br | FC1(Br)C=N1 | 41.4 ± 0.4 | -2.1 ± 0.3
C=C=N[C@@]1(O)C[C@@H]1CC | C=C1N=C(O)CC1CC | 49.0 ± 2.1 | -48.0 ± 0.6
CC(=O)C(F)(P)C#N | C/C(OP)=C(\F)C#N | 53.5 ± 0.6 | +4.0 ± 0.6
CNC(O)(F)C#CC(C)(C)P | CNC(F)=C=C(O)C(C)(C)P | 60.5 ± 0.8 | +3.3 ± 0.8
CSC(=S)N(C)C(C)=O | CSC(=NC(C)=O)SC | 65.7 ± 0.6 | +4.0 ± 0.6
C=CCNC(C)(N)SC | C=CCNC(C)([S-])[NH2+]C | 70.7 ± 0.6 | +20.5 ± 0.6